Calculated reactions (electronic energies, gas phase; closed-shell steps only; machine-learned potential)

O=C1CC=C(F)C1=O

| product | barrier (kcal/mol) | kind |
|---|---|---|
| O=C=C(F)/C=C\C=O | 71.5 ± 2.1 |  |
| O=C1C(O)=CC=C1F | 80.0 ± 0.6 | [1,3] hydrogen shift |
| O=C1C=CC(F)=C1O | 97.6 ± 0.6 | [1,5] hydrogen shift |

CC1(C)CS[C@H](O)[C@@]1(C)F

| product | barrier (kcal/mol) | kind |
|---|---|---|
| CC(F)(C=O)C(C)(C)CS | 46.8 ± 0.7 |  |
| CC1=C(O)SCC1(C)C.F | 61.3 ± 0.7 | loss of hydrogen fluoride |
| C=C1C(O)SCC1(C)C.F | 62.1 ± 0.7 | loss of hydrogen fluoride |

C=C/C=C(\C)C(C)(C)Cl

| product | barrier (kcal/mol) | kind |
|---|---|---|
| C=C(/C=C\C)C(C)(C)Cl | 41.7 ± 0.6 | [1,5] hydrogen shift |
| C=C/C=C(\C)C(=C)C.Cl | 47.5 ± 0.7 | loss of hydrogen chloride |
| C=CC(Cl)C(C)=C(C)C | 47.8 ± 0.6 | [1,3] shift of a group |
| CC(C)(Cl)C1(C)C=CC1 | 48.0 ± 0.6 | ring closure (ring of 4) |
| CC(=C1CC1)C(C)(C)Cl | 94.7 ± 2.1 |  |